Calculated barriers (gas phase, electronic energies; relative to separate molecules; ±0.6 kcal/mol)

Start: CC[C@H]([SiH3])[C@](O)(F)CO
1. CCC([SiH3])C(=O)CO.F; activation energy 37.8 kcal/mol  (loss of hydrogen fluoride)
2. CC/C([SiH3])=C(\O)CO.F; activation energy 41.0 kcal/mol  (loss of hydrogen fluoride)
3. CC[C@@H]1[SiH2]OC[C@@]1(O)F.[H][H]; activation energy 46.8 kcal/mol  (loss of hydrogen)
4. CCC[SiH3].O=C(F)CO; activation energy 80.3 kcal/mol
5. CCC([SiH3])/C(F)=C/O.O; activation energy 81.9 kcal/mol  (loss of water)
Start: C[C@H]1C[C@H](N)[C@@H]1C#CCl
1. CC(C=C=CCl)CC=N; activation energy 31.2 kcal/mol
2. C[C@@H]1C=C=C(Cl)[C@@H](N)C1; activation energy 47.2 kcal/mol  ([1,3] shift of a group)
3. CC(C=C=CCl)/C=C/N; activation energy 58.6 kcal/mol
4. C=CCC(N)C=C=CCl; activation energy 59.8 kcal/mol
5. C[C@H]1C=C[C@@H]1C#CCl.N; activation energy 73.0 kcal/mol  (loss of ammonia)
Start: C=C/C(N)=C(\C)CC=O
1. C=CC(=N)[C@]1(C)C[C@@H]1O; activation energy 25.9 kcal/mol
2. C=C(CC=O)/C(N)=C\C; activation energy 42.2 kcal/mol  ([1,5] hydrogen shift)
3. C=CC(=N)/C(C)=C\CO; activation energy 47.5 kcal/mol
4. C=CC(=N)C(C)CC=O; activation energy 79.8 kcal/mol
5. C=[C-]/C([NH3+])=C(\C)CC=O; activation energy 80.9 kcal/mol  ([1,3] hydrogen shift)
Start: CC/C(F)=C/S.O=C1CC(Br)C1
1. CC[C@](F)(C=S)O[C@@H]1C[C@H](Br)C1; activation energy 35.9 kcal/mol  (addition)